Computed reactions and barriers (gas phase, no zero-point energy; reactants and products apart; ±0.5 kcal/mol)

reactant: CC#CC#[CH:1].C[NH2:2]
product: C[C-]=C=C=[CH:1][NH2+:2]C
bonds: formed C1–N2
reaction energy: +26 kcal/mol
barrier: 28 kcal/mol


reactant: CS(=O)C#[CH:1].C[NH2:2]
product: CS([O-])=C=[CH:1][NH2+:2]C
bonds: formed C1–N2
reaction energy: -3 kcal/mol
barrier: 7 kcal/mol

reactant: CS(C#[CH:1])=[O:2].N[CH3:3]
product: C[S+](/[C-]=[CH:1]\[CH2:3]N)[OH:2]
bonds: broken C3–H4; formed C1–C3, O2–H4
reaction energy: -11 kcal/mol
barrier: 52 kcal/mol


reactant: C(#[CH:1])[O:2][CH3:3].C[NH2:4].[OH2:5]
product: C(=[CH2:1])=[O:2].C[NH2:4].[CH3:3][OH:5]
bonds: broken O2–C3, N4–H6, O5–H7; formed C1–H6, C3–O5, N4–H7
reaction energy: -29 kcal/mol
barrier: 48 kcal/mol


reactant: COC[C:2]#[CH:1].C[BH2:3]
product: COC/[CH:2]=[CH:1]/[BH:3]C
bonds: broken B3–H4; formed C1–B3, C2–H4
reaction energy: -51 kcal/mol
barrier: -1 kcal/mol

reactant: COC[C:2]#[CH:1].C[BH2:3]
product: COC[C:2](=[CH2:1])[BH:3]C
bonds: broken B3–H4; formed C1–H4, C2–B3
reaction energy: -51 kcal/mol
barrier: 0 kcal/mol

reactant: COCC#[CH:1].[CH3:2][BH2:3]
product: COCC#[C:1][BH2:3].[CH4:2]
bonds: broken C1–H4, C2–B3; formed C1–B3, H4–C2
reaction energy: -15 kcal/mol
barrier: 23 kcal/mol

reactant: C#CCO[CH3:1].[CH3:2][BH2:3]
product: C#CCO[CH2:1][BH2:3].[CH4:2]
bonds: broken C1–H4, C2–B3; formed C1–B3, H4–C2
reaction energy: -1 kcal/mol
barrier: 32 kcal/mol


reactant: Br[C:2]#[CH:1].C[BH2:3]
product: C[BH:3][C:2](Br)=[CH2:1]
bonds: broken B3–H4; formed C1–H4, C2–B3
reaction energy: -61 kcal/mol
barrier: -1 kcal/mol

reactant: Br[C:2]#[CH:1].C[BH2:3]
product: C[BH:3]/[CH:1]=[CH:2]/Br
bonds: broken B3–H4; formed C1–B3, C2–H4
reaction energy: -61 kcal/mol
barrier: 0 kcal/mol

reactant: Br[C:2]#[CH:1].[CH3:3][BH2:4]
product: Br/[C:2](=[CH:1]/[BH2:4])[CH3:3]
bonds: broken C3–B4; formed C1–B4, C2–C3
reaction energy: -50 kcal/mol
barrier: 13 kcal/mol

reactant: BrC#[CH:1].C[BH2:2]
product: C[BH:2][C:1]#CBr.[H:3][H:4]
bonds: broken C1–H3, B2–H4; formed C1–B2, H3–H4
reaction energy: -11 kcal/mol
barrier: 16 kcal/mol

reactant: Br[C:2]#[CH:1].[CH3:3][BH2:4]
product: Br/[C:2](=[CH:1]\[BH2:4])[CH3:3]
bonds: broken C3–B4; formed C1–B4, C2–C3
reaction energy: -51 kcal/mol
barrier: 36 kcal/mol


reactant: CC(C)[C:2]#[CH:1].C[BH2:3]
product: CC(C)/[CH:2]=[CH:1]/[BH:3]C
bonds: broken B3–H4; formed C1–B3, C2–H4
reaction energy: -51 kcal/mol
barrier: -4 kcal/mol

reactant: CC(C)[C:2]#[CH:1].C[BH2:3]
product: CC(C)[C:2](=[CH2:1])[BH:3]C
bonds: broken B3–H4; formed C1–H4, C2–B3
reaction energy: -48 kcal/mol
barrier: -2 kcal/mol

reactant: CC(C)[C:2]#[CH:1].[CH3:3][BH2:4]
product: CC(C)/[C:2](=[CH:1]/[CH3:3])[BH2:4]
bonds: broken C3–B4; formed C1–C3, C2–B4
reaction energy: -38 kcal/mol
barrier: 15 kcal/mol

reactant: CC(C)C#[CH:1].[CH3:2][BH2:3]
product: CC(C)C#[C:1][BH2:3].[CH4:2]
bonds: broken C1–H4, C2–B3; formed C1–B3, H4–C2
reaction energy: -15 kcal/mol
barrier: 22 kcal/mol

reactant: C[BH2:3].C[CH:2](C)C#[CH:1]
product: C[C:2](C)=C=[CH:1][BH:3]C.[H:4][H:5]
bonds: broken C2–H4, B3–H5; formed C1–B3, H4–H5
reaction energy: -8 kcal/mol
barrier: 27 kcal/mol